Calculated reactions (electronic energies, gas phase; reactants and products apart; closed-shell steps only; machine-learned potential)

reactant: CC([CH2:3][NH:2]/N=[CH:1]/C)=[NH:4]
product: CC(=[CH2:3])[NH:4][CH:1](C)N=[NH:2]
bonds: broken N2–C3; formed C1–N4
barrier: 40 ± 1 kcal/mol
reaction energy: 5 ± 1 kcal/mol

reactant: C/[CH:1]=[N:2]/NCC([CH3:3])=[NH:4]
product: C[CH:1]1[NH:2]NCC(=[CH2:3])[NH:4]1
bonds: broken C3–H5; formed C1–N4, N2–H5
barrier: 50 ± 1 kcal/mol
reaction energy: -1 ± 1 kcal/mol

reactant: N#C[C:3]1=[N:5]C[C@@:4]12C1=NN[CH2:2][C@:1]12Br
product: N#C[C@@H:3]1[C@:4]2(c3n[nH][cH:2][c:1]3Br)C[N:5]12
bonds: broken C1–C4, C2–H6; formed H6–C3, C4–N5
barrier: 71 ± 2 kcal/mol
reaction energy: -58 ± 1 kcal/mol

reactant: COC(Br)O[NH2:1].S[N:2]1C=[CH:3]1
product: COC(Br)O[NH:1][CH:3]1[CH-][NH+:2]1S
bonds: broken N1–H4; formed N1–C3, H4–N2
barrier: 40 ± 1 kcal/mol
reaction energy: -8 ± 1 kcal/mol

reactant: CC[C@:1]1([Br:2])[CH2:3][C@H:4]1C
product: CC[C:1](=[CH2:3])[CH:4](C)[Br:2]
bonds: broken C1–Br2, C3–C4; formed Br2–C4
barrier: 49 ± 2 kcal/mol
reaction energy: -8 ± 1 kcal/mol

reactant: C[C@@H]1C[C@:2]1([CH2:1]C)[Br:3]
product: CC1C/[C:2]1=[CH:1]/C.[BrH:3]
bonds: broken C1–H4, C2–Br3; formed Br3–H4
barrier: 60 ± 1 kcal/mol
reaction energy: 30 ± 1 kcal/mol

reactant: CC[C@@:1]1([Br:2])[C@H](C)[CH2:3]1
product: CC[C:1]1=[CH:3]C1C.[BrH:2]
bonds: broken C1–Br2, C3–H4; formed Br2–H4
barrier: 66 ± 1 kcal/mol
reaction energy: 44 ± 1 kcal/mol